Isomers, calculated energies in kcal/mol (gas phase, no zero-point energy; best shapes found; from a machine-learned potential, ±0.4 kcal/mol)

BC(=C)C(=O)O < [O+]#CC1(O)[BH2-]C1 < O=CC1(O)BC1 < O=C1C[BH2-]C1=[OH+]
0.0, 32.9, 36.1, 43.9